Calculated reaction energies (gas phase, no zero-point energy; products apart; closed-shell steps only; machine-learned potential, ±0.6 kcal/mol)

Reactions of CSCOC(=S)CC#N

| product | reaction energy (kcal/mol) | kind |
|---|---|---|
| CSC=O.N#CCC=S | +13.4 |  |
| CSCO.N#CC=C=S | +30.6 |  |
| CSCOC(=S)C1C=N1 | +39.2 |  |
| CCSOC(=S)CC#N | +8.9 |  |
| CSC=O.N#CC[C]S | +56.1 |  |
| C=S.COC(=S)CC#N | +26.4 |  |